Computed reactions, easiest found (electronic energies, gas phase; relative to separate molecules; products apart, ions in contact; closed-shell steps only; from a machine-learned potential)

# C[C@@H]1[C@@H](F)C[C@]2(Cl)[C@@H](F)N12

| product | barrier (kJ/mol) | reaction energy (kJ/mol) | kind |
|---|---|---|---|
| C[C@H]1N=C([C@H](F)Cl)C[C@@H]1F | 213 ± 9 | -96 ± 3 |  |
| C[C@@H]1C=C[C@]2(Cl)[C@@H](F)N12.F | 252 ± 3 | 44 ± 3 | loss of hydrogen fluoride |
| CC1=CC[C@]2(Cl)[C@@H](F)N12.F | 260 ± 3 | 31 ± 3 | loss of hydrogen fluoride |
| C[C@@H]1[C@@H](F)C=C2[C@@H](F)N21.Cl | 301 ± 3 | 188 ± 3 | loss of hydrogen chloride |
| F[C@H]1C[C@]2(Cl)C[C@H]1N[C@@H]2F | 340 ± 9 | -109 ± 3 |  |

# C=NC(Cl)(CC)/C(C)=C/CF

| product | barrier (kJ/mol) | reaction energy (kJ/mol) | kind |
|---|---|---|---|
| CCC1=NC[C@@H](CF)[C@@]1(C)Cl | 173 ± 3 | -111 ± 3 |  |
| C=N/C(CC)=C(C)/C=C/F.Cl | 185 ± 3 | 63 ± 3 | loss of hydrogen chloride |
| C#N.CC/C(Cl)=C(\C)CCF | 196 ± 3 | 6 ± 3 | loss of hydrogen cyanide |
| C=CC(=C)C(Cl)(CC)N=C.F | 260 ± 3 | 52 ± 3 | loss of hydrogen fluoride |
| C=C1[C@@H](CF)CN[C@@]1(Cl)CC | 271 ± 3 | -60 ± 3 |  |
| CC#CCF.CC/C(Cl)=N/C | 292 ± 3 | 121 ± 3 |  |
| C=C=C(C)C(Cl)(CC)N=C.F | 314 ± 3 | 90 ± 3 | loss of hydrogen fluoride |

# NC1=C=NNONC1O

| product | barrier (kJ/mol) | reaction energy (kJ/mol) | kind |
|---|---|---|---|
| N#C[C@@]1(N)NON[C@@H]1O | 48 ± 9 | -243 ± 3 | [1,3] shift of a group |
| N=[N+]=C=C(N)C(O)N[O-] | 70 ± 3 | -17 ± 9 | ring opening |
| N=C1C=NNONC1O | 139 ± 3 | -146 ± 3 | [1,3] hydrogen shift |
| NONN=C=C(N)C=O | 150 ± 3 | -51 ± 3 |  |

# CN.O=[N+]([O-])/C=C\C1CCC1

| product | barrier (kJ/mol) | reaction energy (kJ/mol) | kind |
|---|---|---|---|
| CN/C=C\C1CCC1.O=NO | 158 ± 3 | -23 ± 3 |  |
| CN[N+]([O-])(O)/C=C\C1CCC1 | 198 ± 3 | 102 ± 3 | addition |

# N=CN1OC1S.O=c1ooc(S)c1Cl

| product | barrier (kJ/mol) | reaction energy (kJ/mol) | kind |
|---|---|---|---|
| N=CN1O[C@@H]1S[C@@]1(O)OOC(S)=C1Cl | 157 ± 4 | 32 ± 4 | addition |

# C/C=N/C(C)=C=C(C)N(C)N

| product | barrier (kJ/mol) | reaction energy (kJ/mol) | kind |
|---|---|---|---|
| C/C=N/C(C)=C/[C-](C)[N+](C)=N | 115 ± 3 | -27 ± 3 | [1,4] hydrogen shift |
| C=C/N=C(C)\C=C(/C)N(C)N | 241 ± 3 | -53 ± 3 | [1,5] hydrogen shift |
| C.C=C(C#C/N=C/C)N(C)N | 378 ± 3 | 103 ± 3 | loss of methane |

# CCP(Br)C1([SiH3])CCC=C1N

| product | barrier (kJ/mol) | reaction energy (kJ/mol) | kind |
|---|---|---|---|
| CCPBr.NC1=C([SiH3])CC=C1 | 237 ± 4 | 100 ± 3 |  |
| Br.C/C=P/C1([SiH3])CCC=C1N | 251 ± 3 | 178 ± 3 | loss of hydrogen bromide |
| CCPC1([SiH2]Br)CCC=C1N | 272 ± 3 | -51 ± 3 |  |
| CCP(Br)C1([SiH3])CCCC1=N | 303 ± 3 | -10 ± 3 | [1,3] hydrogen shift |
| CCP(Br)C([SiH3])CCC=C=N | 427 ± 3 | 106 ± 3 |  |

# C=C(CC)SC

| product | barrier (kJ/mol) | reaction energy (kJ/mol) | kind |
|---|---|---|---|
| C/C=C(/C)SC | 319 ± 2 | -1 ± 2 | [1,3] hydrogen shift |
| [CH2-]/[S+]=C(\C)CC | 349 ± 9 | 138 ± 2 | [1,4] hydrogen shift |
| C=C=CC.CS | 373 ± 2 | 155 ± 2 | loss of methanethiol |
| C.C=C1CCS1 | 379 ± 9 | 78 ± 2 | loss of methane |
| CC/C=C\SC | 503 ± 2 | 10 ± 2 |  |

# COC(N)OCCCCF

| product | barrier (kJ/mol) | reaction energy (kJ/mol) | kind |
|---|---|---|---|
| CO.N=COCCCCF | 217 ± 3 | 48 ± 3 | loss of methanol |
| COC=N.OCCCCF | 229 ± 3 | 44 ± 3 |  |
| C=CCCF.CO.NC=O | 275 ± 3 | 68 ± 3 |  |
| COCCCCF.NC=O | 318 ± 3 | -5 ± 3 |  |

# Br.O=[N+]([O-])/C=C/Cl

| product | barrier (kJ/mol) | reaction energy (kJ/mol) | kind |
|---|---|---|---|
| ON(/C=C/Cl)OBr | 99 ± 2 | 89 ± 2 | addition |
| O=N/C=C/Cl.OBr | 184 ± 9 | 94 ± 2 |  |

# COCCC1CCO1

| product | barrier (kJ/mol) | reaction energy (kJ/mol) | kind |
|---|---|---|---|
| COC/C=C/CCO | 264 ± 1 | -33 ± 1 |  |
| C=C.COCCC=O | 276 ± 1 | 29 ± 1 | retro-[2+2] cycloaddition |
| C=CCCOC.C=O | 278 ± 8 | 53 ± 1 | retro-[2+2] cycloaddition |
| COCC/C=C/CO | 372 ± 1 | -32 ± 1 |  |
| C=CC(O)CCOC | 400 ± 1 | -36 ± 1 |  |

# CC(=O)OC/[NH+]=C(/C)O

| product | barrier (kJ/mol) | reaction energy (kJ/mol) | kind |
|---|---|---|---|
| C=NC(C)=[OH+].CC(=O)O | 179 ± 3 | 125 ± 3 | loss of acetic acid |
| CC(=O)[OH+]C/N=C(/C)O | 240 ± 3 | 209 ± 3 | [1,3] hydrogen shift |
| C=C(O)NC/[O+]=C(/C)O | 330 ± 3 | 144 ± 3 |  |